Calculated reactions and barriers (gas phase, electronic energies; products apart; closed-shell steps only; machine-learned potential)

CC1(C)CC([SH:3])[CH2:2][O:1]C1>>CC(C)(CC1[CH2:2][S:3]1)C[OH:1]
broken O1–C2, S3–H4; formed O1–H4, C2–S3
activation energy 67.2 ± 0.6 kcal/mol, ΔE = 11.8 ± 0.6 kcal/mol

CC1(C)CO[CH2:1][CH:2]([SH:3])C1>>CC1(C)CO[CH:1]=[CH:2]C1.[SH2:3]
broken C1–H4, C2–S3; formed S3–H4
activation energy 72.0 ± 0.6 kcal/mol, ΔE = 17.5 ± 0.6 kcal/mol

CC1(C)COC[CH:1]([SH:2])[CH2:3]1>>CC1(C)COC[CH:1]=[CH:3]1.[SH2:2]
broken C1–S2, C3–H4; formed S2–H4
activation energy 79.9 ± 0.6 kcal/mol, ΔE = 22.3 ± 0.6 kcal/mol

CC1(C)CO[CH2:1][CH:2]([SH:3])C1>>CC(C)(CO[CH3:1])C[CH:2]=[S:3]
broken C1–C2, S3–H4; formed C1–H4
activation energy 85.3 ± 0.6 kcal/mol, ΔE = 22.4 ± 0.6 kcal/mol

C[C:2]1([CH3:1])CC(S)C[O:4][CH2:3]1>>C[C@:2]1([CH2:3][CH3:1])C[C@H](S)C[O:4]1
broken C1–C2, C3–O4; formed C1–C3, C2–O4
activation energy 98.8 ± 0.6 kcal/mol, ΔE = 1.7 ± 0.6 kcal/mol

CC1(C)CC(S)[CH2:3][O:2][CH2:1]1>>CC(C)(CC(S)[CH3:3])[CH:1]=[O:2]
broken C1–H4, O2–C3; formed C3–H4
activation energy 99.1 ± 2.1 kcal/mol, ΔE = 3.5 ± 0.6 kcal/mol


C[C@@H]1CC[C@H:1](C)/C1=[N:2]/N>>CC1CC[C:1](C)=C1[NH:2]N
broken C1–H3; formed N2–H3
activation energy 79.1 ± 0.6 kcal/mol, ΔE = 9.7 ± 0.6 kcal/mol


CN(C)C1=C(O)[CH2:1][CH:2]1F>>CN(C)/C(C(O)=[CH2:1])=[CH:2]\F
broken C1–C2
activation energy 32.7 ± 0.7 kcal/mol, ΔE = -2.8 ± 0.6 kcal/mol

CN(C)C1=C([OH:1])C[CH:2]1[F:3]>>CN(C)C1=[CH:2]CC1=[O:1].[FH:3]
broken O1–H4, C2–F3; formed F3–H4
activation energy 49.8 ± 0.6 kcal/mol, ΔE = -2.4 ± 0.6 kcal/mol

CN(C)C1=[C:1]([OH:2])CC1F>>C[N+](C)=C1[C@@H](F)C[C@H:1]1[O-:2]
broken O2–H3; formed C1–H3
activation energy 61.8 ± 0.6 kcal/mol, ΔE = 31.3 ± 0.7 kcal/mol

CN(C)C1=[C:1]([OH:2])[CH2:3]C1F>>CN(C)C(C(F)[CH3:3])=[C:1]=[O:2]
broken C1–C3, O2–H4; formed C3–H4
activation energy 76.1 ± 0.7 kcal/mol, ΔE = -5.1 ± 0.6 kcal/mol


C=C1[CH2:1][SiH2]C[N:2]1N>>C=C1[CH-:1][SiH2]C[NH+:2]1N
broken C1–H3; formed N2–H3
activation energy 66.6 ± 0.5 kcal/mol, ΔE = 40.7 ± 0.5 kcal/mol

N[N:4]1C(=[CH2:1])C[SiH2:2][CH2:3]1>>N/[N:4]=C(/C[SiH:2]=[CH2:3])[CH3:1]
broken Si2–H5, C3–N4; formed C1–H5
activation energy 69.1 ± 2.1 kcal/mol, ΔE = 17.3 ± 0.5 kcal/mol